Isomers, calculated energies in kcal/mol (electronic energies, gas phase; best shapes found; from a machine-learned potential)

| isomer | energy |
|---|---|
| CS(=O)/C=C\OC1CCOC1=O | 0.0 |
| C=CC(O/C=C\S(C)=O)C(=O)O | 7.8 ± 0.8 |
| C=CC1OC2[CH-][S+](C)OC1(O)O2 | 35.3 ± 0.8 |
| C=C/C(O/C=C\[S+](C)O)=C(/[O-])O | 47.4 ± 0.9 |

---

| isomer | energy |
|---|---|
| C[C@H](O)[C@H](Cl)CCN=S | 0.0 |
| C[C@@H]1ON(S)CC[C@H]1Cl | 8.7 ± 2.1 |
| C[C@H]([O-])[C@H](Cl)CCN=[SH+] | 52.9 ± 2.1 |

---

| isomer | energy |
|---|---|
| N#CCC=C=O | 0.0 |
| C=CC(=O)C#N | 0.2 ± 0.4 |
| N=C1C=CC1=O | 15.5 ± 0.4 |
| [C-]#[N+]CC=C=O | 22.3 ± 0.4 |
| C=C=C(O)C#N | 24.3 ± 0.4 |
| N#CC1=CCO1 | 26.0 ± 0.4 |
| [O-]C1=C=[NH+]C=C1 | 40.4 ± 0.4 |

---

| isomer | energy |
|---|---|
| C=CC(C)(F)C(C)=O | 0.0 |
| C=C/C(F)=C(\C)OC | 25.0 ± 0.6 |
| COC1(C)CC=C1F | 32.3 ± 0.6 |

---

| isomer | energy |
|---|---|
| CC(F)CC(=O)CCN | 0.0 |
| CC(CF)C(=O)CCN | 2.2 ± 0.6 |
| CC(CF)/C(O)=C/CN | 8.1 ± 0.6 |

---

| isomer | energy |
|---|---|
| C=C1N=NC=C1F | 0.0 |
| FC1=C2CN2N=C1 | 36.3 ± 0.5 |
| FC1=CNN2C=C12 | 72.6 ± 0.5 |